Computed reactions, easiest found (gas phase, electronic energies; relative to separate molecules; products apart, ions in contact; closed-shell steps only)

product, barrier, reaction energy (kcal/mol)

# C=CC/C(=C\O)C(F)(S)Cl
C=CC/C(=C\O)C(F)=S.Cl	36.2 ± 0.7	0.0 ± 0.7
C=CC/C(=C\O)C(=S)Cl.F	43.7 ± 0.7	+0.1 ± 0.7
C[C@@H]1CC([C@](F)(S)Cl)=CO1	48.6 ± 0.7	-13.2 ± 0.7
C=C.C=C(C=O)C(F)(S)Cl	54.4 ± 2.1	+19.9 ± 0.7
C[C@@H]1C/C(=C\O)[C@@](F)(Cl)S1	55.8 ± 0.7	-20.2 ± 0.7
C[C@@H]1C/C(=C\O)[C@](F)(Cl)S1	57.1 ± 0.8	-20.3 ± 0.7
C=CC[C@@]1(CO)S[C@]1(F)Cl	61.1 ± 0.7	+2.8 ± 0.7

# BOCNO.NC(O)=C=C=O
BOCNO.NC(=O)C=C=O	-0.1 ± 0.8	-20.7 ± 0.8

# CCN(S)C#N.S=C=C=CCCl
CCN(C#N)SSC#CCCCl	33.8 ± 0.8	-32.2 ± 0.8
CCN(S)/C=N/C(=C=S)/C=C/Cl	42.7 ± 0.8	-28.9 ± 0.9

# C=C1OC(F)=CN1O
C=C1N=CC(O)(F)O1	25.8 ± 2.1	-60.8 ± 0.6
OCc1ncc(F)o1	26.1 ± 2.1	-56.3 ± 0.6
C=C1OC(F)C=[N+]1[O-]	72.3 ± 0.6	-10.8 ± 0.6

# C1=COCNN1.CC(=N)CC=O
C[C@@](N)(CC=O)[C@@H]1C=NNCO1	26.4 ± 0.8	-23.7 ± 0.8
CC(=N)C[C@@H](O)[C@H]1C=NNCO1	27.6 ± 0.8	-23.2 ± 0.8

# OC1=N[C]C(Br)C1
OC1=NC=C(Br)C1	20.4 ± 2.1	-57.2 ± 2.1
C=C(O)N=C=CBr	25.8 ± 2.1	-19.6 ± 2.1
O=C1CC(Br)[C]N1	27.6 ± 2.1	-32.6 ± 2.1
CC(Br)[C]N=C=O	78.0 ± 2.1	-7.8 ± 2.1

# CC(O)CNCCS
C[C-](O)C[NH2+]CCS	77.1 ± 0.6	+71.9 ± 0.6
C=CCNCCS.O	77.3 ± 0.6	+18.5 ± 0.6
C=S.CNCC(C)O	80.8 ± 0.6	+29.0 ± 0.6
C=CNCC(C)O.S	81.3 ± 0.6	+16.9 ± 0.6
C.O=CCNCCS	93.4 ± 0.6	+16.0 ± 0.6
CC=O.CNCCS	95.3 ± 0.6	+17.8 ± 0.6

# CC(=O)/C=C(\[O-])CCCl
CC(=O)C1CCC1=O.[Cl-]	33.3 ± 0.6	-4.3 ± 0.6
CC(=O)CC(=O)C[CH-]Cl	56.6 ± 0.6	+45.5 ± 0.6
C=C([O-])CC(=O)CCCl	74.0 ± 0.6	+18.8 ± 0.7